Loss of methanol, calculated (gas phase, no zero-point energy; products apart; closed-shell steps only; machine-learned potential)

(barrier, reaction energy; eV)
CON(S)PC | CO.CPN=S | 1.64 ± 0.02 | -0.22 ± 0.09
CON(S)PC | C/P=N/S.CO | 1.75 ± 0.09 | -0.85 ± 0.02
CC[C@](O)(OC)[C@@H](C)CF | CCC(=O)C(C)CF.CO | 1.87 ± 0.03 | +0.38 ± 0.03
COC(=O)CC(O)O | CO.O=C1CC(O)O1 | 2.66 ± 0.01 | +1.29 ± 0.01
COC(C)(O)O | C=C(O)O.CO | 2.93 ± 0.01 | +1.16 ± 0.01
COCCC(O)(O)S(C)=O | C=CC(O)(O)S(C)=O.CO | 3.08 ± 0.03 | +0.89 ± 0.03
COC(O)(O)CCF | CO.OC(O)=CCF | 3.08 ± 0.02 | +1.14 ± 0.02
COCC(O)O | CC(=O)O.CO | 3.15 ± 0.01 | -0.57 ± 0.01
CC#CCC(C)(Cl)OC | CC#C/C=C(/C)Cl.CO | 3.25 ± 0.03 | +0.80 ± 0.03
[BH3-][N+](C)(C)CO | BN(C)C.CO | 3.49 ± 0.02 | -0.19 ± 0.02
C=C(OC)[C@H](C)[C@@H](F)C(C)C | C=C=C(C)C(F)C(C)C.CO | 3.63 ± 0.03 | +1.49 ± 0.03
CN(C)C(O)(O)CC(F)F | C/N=C(/O)CC(F)F.CO | 4.10 ± 0.03 | +0.69 ± 0.03